Easiest reactions found, calculated (gas phase, no zero-point energy; products apart; closed-shell steps only)

C=C1C=C=C(C)SC1(C)F

| product | barrier (eV) | reaction energy (eV) | kind |
|---|---|---|---|
| C=C1S[C@@](C)(F)[C@]2(C)C=C12 | 1.96 ± 0.03 | 0.50 ± 0.03 |  |
| C=C=CC#CC.CC(F)=S | 2.14 ± 0.03 | 1.19 ± 0.03 | retro-[4+2] cycloaddition |
| C=C1C=C=C(C)SC1=C.F | 2.29 ± 0.03 | 0.56 ± 0.03 | loss of hydrogen fluoride |
| C#CC(C)=S.C=C=C(C)F | 2.63 ± 0.03 | 1.70 ± 0.03 | retro-[4+2] cycloaddition |

* * *

C=C[C@@H](C=O)C[C@H](C=C)B(O)O

| product | barrier (eV) | reaction energy (eV) | kind |
|---|---|---|---|
| C=CC1=COCCC(B(O)O)C1 | 2.30 ± 0.04 | -0.17 ± 0.04 |  |
| C=C1CC[C@@H](C=O)C[C@H]1B(O)O | 4.69 ± 0.04 | -1.20 ± 0.04 |  |

* * *

C=C[C@@H](N)C[C@@H](O)C=C

| product | barrier (eV) | reaction energy (eV) | kind |
|---|---|---|---|
| NC1CCCC=C(O)C1 | 2.23 ± 0.03 | -0.92 ± 0.03 |  |
| C=C[C@H]1C[C@H](N)[C@@H](C)O1 | 2.55 ± 0.03 | -0.46 ± 0.03 |  |
| C=CC(N)CC(=O)CC | 3.22 ± 0.03 | -0.66 ± 0.03 |  |
| C=C=CO.C=CC(C)N | 3.82 ± 0.09 | 1.66 ± 0.03 |  |
| C=C.C=CC(N)CC=O | 3.99 ± 0.03 | 0.78 ± 0.03 | loss of ethylene |
| C=CC(C)O.C=CC=N | 4.53 ± 0.03 | 0.75 ± 0.03 |  |

* * *

O=C(O)CCCC(Br)C1CC1

| product | barrier (eV) | reaction energy (eV) | kind |
|---|---|---|---|
| Br.O=C(O)CCCC=C1CC1 | 2.58 ± 0.03 | 1.44 ± 0.03 | loss of hydrogen bromide |
| C=CCC(Br)CCCC(=O)O | 3.01 ± 0.03 | -0.17 ± 0.03 |  |
| CCCC(Br)C1CC1.O=C=O | 3.52 ± 0.03 | -0.17 ± 0.03 | loss of carbon dioxide |
| OC1(O)CCCC1(Br)C1CC1 | 3.59 ± 0.03 | 0.43 ± 0.03 |  |
| O.O=C=CCCC(Br)C1CC1 | 3.63 ± 0.03 | 1.65 ± 0.03 | loss of water |

* * *

COO[C@@H]1C[C@@H](C#N)CO1

| product | barrier (eV) | reaction energy (eV) | kind |
|---|---|---|---|
| CO.N#CC1COC(=O)C1 | 1.82 ± 0.09 | -2.66 ± 0.03 | loss of methanol |
| C=C(C#N)CC(O)OOC | 3.68 ± 0.03 | 0.33 ± 0.03 |  |

* * *

C=C[C@@H](CO)C[C@H](Cl)C=C

| product | barrier (eV) | reaction energy (eV) | kind |
|---|---|---|---|
| C=CC(Cl)C/C=C/C.C=O | 1.95 ± 0.03 | 0.77 ± 0.03 | loss of formaldehyde |
| C=C/C=C/C(C=C)CO.Cl | 2.20 ± 0.03 | 0.62 ± 0.03 | loss of hydrogen chloride |
| C/C=C/CO.C=CC(=C)Cl | 2.71 ± 0.03 | 0.85 ± 0.03 |  |
| C=C[C@H]1COCC[C@@H](Cl)C1 | 3.04 ± 0.03 | -0.37 ± 0.03 |  |
| C=CC(=C)CC(Cl)C=C.O | 3.10 ± 0.03 | 0.32 ± 0.03 | loss of water |
| C=C[C@@H](Cl)C[C@@H]1CO[C@H]1C | 3.14 ± 0.03 | 0.23 ± 0.03 |  |
| C=C[C@@H](Cl)C[C@H]1CCOC1 | 3.38 ± 0.03 | -0.38 ± 0.03 |  |
| C=CCCC(Cl)C=C.C=O | 3.96 ± 0.03 | 0.82 ± 0.03 | loss of formaldehyde |

* * *

C=C(C)CN(CC)C(=C)C=N

| product | barrier (eV) | reaction energy (eV) | kind |
|---|---|---|---|
| C=C(C)C.C=C(C=N)/N=C/C | 2.16 ± 0.03 | 0.45 ± 0.03 |  |

* * *

CNC1C(=O)CC=C(Br)C1=O

| product | barrier (eV) | reaction energy (eV) | kind |
|---|---|---|---|
| C[NH+]1C2CC(=O)C1C([O-])=C2Br | 1.69 ± 0.03 | 1.41 ± 0.03 | ring closure (ring of 5) |

* * *

CC[C@@]1(CF)NCC[C@H]1C

| product | barrier (eV) | reaction energy (eV) | kind |
|---|---|---|---|
| CCC1=NCCC1C.CF | 3.49 ± 0.03 | 0.55 ± 0.03 | loss of fluoromethane |
| C=CCC[NH2+][C-](CC)CF | 3.77 ± 0.03 | 3.08 ± 0.03 |  |
| CC.CC1CCN/C1=C\F | 4.46 ± 0.03 | 0.82 ± 0.03 | loss of ethane |

* * *

C[C@@]1(S/C=C\O)C[C@@H]2C[C@@H]21

| product | barrier (eV) | reaction energy (eV) | kind |
|---|---|---|---|
| C=C1C[C@@H]2C[C@H]12.OCC=S | 2.37 ± 0.03 | 1.40 ± 0.03 |  |
| C[C@H]1C[C@@H]2C[C@@H]21.O=CC=S | 2.75 ± 0.03 | 1.05 ± 0.03 |  |
| CC1=C[C@@H]2C[C@H]12.OCC=S | 3.20 ± 0.03 | 1.81 ± 0.03 |  |

* * *

CC(=O)OC1=C(P)CC1

| product | barrier (eV) | reaction energy (eV) | kind |
|---|---|---|---|
| C=C(P)C(=C)OC(C)=O | 1.56 ± 0.03 | -0.25 ± 0.03 | ring opening |
| CC1(O)OC2=C(CC2)P1 | 2.11 ± 0.03 | 0.58 ± 0.03 |  |
| CC=O.O=C1CCC1=P | 2.23 ± 0.03 | 0.93 ± 0.03 | loss of acetaldehyde |
| C=C(O)OC1=C(P)CC1 | 3.24 ± 0.03 | 1.16 ± 0.03 | [1,3] hydrogen shift |

* * *

CCC(Br)OC(C)=O

| product | barrier (eV) | reaction energy (eV) | kind |
|---|---|---|---|
| CC(=O)Br.CCC=O | 1.66 ± 0.02 | 0.88 ± 0.02 |  |
| C/C=C/Br.CC(=O)O | 2.49 ± 0.02 | 0.73 ± 0.02 | loss of acetic acid |
| C=C(O)OC(Br)CC | 3.27 ± 0.02 | 1.15 ± 0.02 | [1,3] hydrogen shift |